Loss of nitrogen, calculated reaction energy and barrier (electronic energies, gas phase; products apart; from a machine-learned potential)

(reaction energy, barrier; kcal/mol)
Cc1ccc(CCN=[N+]=[N-])cc1>>Cc1ccc(CC=N)cc1.N#N  -50.8 ± 0.8  41.1 ± 2.2
COCC(C)N=[N+]=[N-]>>C/N=C\COC.N#N  -39.5 ± 0.6  42.6 ± 2.1
CC(S)N=[N+]=[N-]>>CC(=N)S.N#N  -56.9 ± 0.4  38.1 ± 2.0
CCC(C)N=[N+]=[N-]>>CC/C=N/C.N#N  -44.2 ± 0.5  42.8 ± 2.1
CC(CCl)N=[N+]=[N-]>>C/N=C\CCl.N#N  -39.4 ± 0.5  41.5 ± 2.1
[N-]=[N+]=NCC[SiH3]>>N#N.[SiH3]N1CC1  -44.6 ± 0.4  41.5 ± 0.4